Calculated relative energies of isomers, kcal/mol (gas phase, electronic energies; best shapes found; from a machine-learned potential)

O=C(F)N=C=S < O=C=NC(F)=S < N#COC(F)=S
0.0, 9.1 ± 0.4, 37.6 ± 0.4

C=NC(N)/C(S)=C\Cl < CN1[C@@H](N)C(=S)[C@@H]1Cl < CN1C=C(SCl)C1N
0.0, 2.1 ± 0.6, 13.1 ± 0.6

C=C1CCC(=C(C)C)O1 < C=C(C)C1(CC)OC1=C < C#COC(CC)=C(C)C
0.0, 31.7 ± 0.4, 46.7 ± 0.4

CC[N+](=N)[O-] < CC/N=[NH+]/[O-] < CCN1NO1 < CC[NH+]1[N-]O1
0.0, 9.7 ± 0.4, 48.3 ± 0.4, 82.5 ± 0.4

N#CCC(N)C(=O)O < N=C1CC(N)C(=O)O1 < N=C1CC(C(=O)O)N1 < N#CCC1NC1(O)O
0.0, 2.5 ± 0.6, 14.5 ± 0.6, 34.1 ± 0.6

O=C(O)C(O)NB(O)O < OB1NC(O)C(O)(O)O1 < OB(O)NC1OC1(O)O
0.0, 6.5 ± 0.6, 30.1 ± 0.6

CC1CCC=C(O)C1=C=CS < CC1CCCC(O)=C1C1=CS1 < CC(C#CCS)CCC=C=O < CCCC/C=C(/O)C#CC=S
0.0, 13.8 ± 0.8, 22.3 ± 0.8, 25.1 ± 0.8

CCC(C)(C=S)NO < CC/C(C)=C/SNO < CCC(C)/C=[S+]\N[O-]
0.0, 6.2 ± 0.6, 33.3 ± 0.6

N#CC(NCC=O)C(=O)O < N#CC(/N=C/CO)C(=O)O < N#C[C@@H](N[C@@H]1CO1)C(=O)O < N#C[C@@H](N[C@@H]1[CH-][OH+]1)C(=O)O
0.0, 2.0 ± 0.7, 17.5 ± 0.7, 72.1 ± 0.7

CC1(Br)C=NCC1 < C=CC(C)(Br)C=N < C=CC(C=N)CBr
0.0, 17.4 ± 0.5, 19.6 ± 0.5